Loss of hydrogen bromide, calculated barrier and reaction energy (gas phase, no zero-point energy; products apart; closed-shell steps only; from a machine-learned potential)

barrier, reaction energy in kcal/mol
CC(C)[C@H](N)C[C@@H](P)Br | Br.CC(C)C(N)CC=P | 48 ± 1 | 18 ± 1
Cl[C@]1(Br)C[C@@H]2C[C@H]1C2 | Br.ClC1=C[C@@H]2C[C@H]1C2 | 53 ± 1 | 32 ± 1
CCCC1(Br)CCCOC1 | Br.CCCC1=COCCC1 | 53 ± 1 | 18 ± 1
C[C@H]1[C@@]2(C)CC[C@]1(C)[C@H](Br)C2 | Br.C[C@H]1[C@]2(C)C=C[C@@]1(C)CC2 | 56 ± 1 | 27 ± 1
C=C(C)C1N=C1CBr | Br.C=C(C)C1=NC1=C | 60 ± 2 | 22 ± 1
C[BH2-]/[NH+]=C(/C)Br | Br.C[BH-]1[NH+]=C1C | 72 ± 2 | 18 ± 1